Calculated reactions, lowest barriers found (electronic energies, gas phase; reactants and products apart; machine-learned potential)

**N=C[C@H](F)[C@@]1(Br)CN1**

| product | barrier (kJ/mol) | reaction energy (kJ/mol) |
|---|---|---|
| Br.N=CC(F)C1=NC1 | 186 ± 3 | 115 ± 2 |
| [CH2-]/[NH+]=C(/Br)C(F)C=N | 190 ± 2 | 91 ± 2 |
| C/N=C(\Br)C(F)C=N | 269 ± 2 | -61 ± 2 |

---

**C=C(CN)/C(=N\C)OC**

| product | barrier (kJ/mol) | reaction energy (kJ/mol) |
|---|---|---|
| C=N/C(OC)=C(\C)CN | 169 ± 3 | 34 ± 3 |
| C=C=C(NC)OC.C=N | 270 ± 3 | 203 ± 3 |
| C=O.CN=C=C(C)CN | 288 ± 3 | 118 ± 3 |

---

**FCC=C=S.O=C1CC12BO2**

| product | barrier (kJ/mol) | reaction energy (kJ/mol) |
|---|---|---|
| O=C1C[C@]1(B[O-])[C@H](C#[S+])CF | 58 ± 3 | -23 ± 4 |
| O=C1C[C@]12OB2[C@@H](C=S)CF | 79 ± 3 | -137 ± 3 |

---

**CC/C=C(/CN)SCCS**

| product | barrier (kJ/mol) | reaction energy (kJ/mol) |
|---|---|---|
| CCC[C-](CN)[S+]1CCS1 | 222 ± 3 | 113 ± 3 |
| CCC(CCS)C(=S)CN | 280 ± 9 | -18 ± 3 |
| C=CS.CC/C=C(\S)CN | 298 ± 3 | 93 ± 3 |
| C=CS/C(=C\CC)CN.S | 323 ± 3 | 89 ± 3 |
| C=S.CC/C=C(/CN)SC | 355 ± 3 | 123 ± 3 |
| CC[C@H]1CCS[C@@]1(S)CN | 375 ± 3 | -76 ± 3 |